Calculated reactions, lowest barriers found (gas phase, no zero-point energy; products apart; from a machine-learned potential, ±3 kJ/mol)

Reactions of C/N=C\C1=NC(C)(CS)CC1

| product | barrier (kJ/mol) | reaction energy (kJ/mol) |
|---|---|---|
| C=N/C=C1/CCC(C)(CS)N1 | 141 | -7 |
| C=N[C@H]1[C@@H]2CC[C@@](C)(CS)N21 | 271 | 66 |
| C=NC=C=NC(C)(CC)CS | 331 | 115 |
| C/N=C\C1=NC(C)CC1.C=S | 342 | 125 |